Lowest calculated barriers found (gas phase, no zero-point energy; products apart; closed-shell steps only)

Reactions of C[C@@H]1C[C@@]1(C)[C@@H](O)NO
1. C[C@@H]1C[C@@]1(C)C=O.NO; barrier 42.8 ± 0.6 kcal/mol; reaction energy +13.6 ± 0.6 kcal/mol
2. C[C@@H]1C[C@@]1(C)/C=N/O.O; barrier 57.6 ± 0.6 kcal/mol; reaction energy +5.3 ± 0.6 kcal/mol  (loss of water)
3. C[C@@H]1C[C@@]1(C)/C=N\O.O; barrier 59.9 ± 0.6 kcal/mol; reaction energy +6.6 ± 0.6 kcal/mol  (loss of water)
4. C[C@@H]1C[C@@]1(C)C(=N)O.O; barrier 65.9 ± 0.7 kcal/mol; reaction energy -35.4 ± 0.6 kcal/mol  (loss of water)
Reactions of OCC([SiH3])CO
1. C=CCO.O[SiH3]; barrier 38.0 ± 0.4 kcal/mol; reaction energy -8.1 ± 0.4 kcal/mol
2. C=C[SiH3].C=O.O; barrier 62.5 ± 0.4 kcal/mol; reaction energy +31.6 ± 0.4 kcal/mol
3. C=C([SiH3])CO.O; barrier 63.6 ± 0.4 kcal/mol; reaction energy +11.7 ± 0.4 kcal/mol  (loss of water)
4. C=O.OCC[SiH3]; barrier 89.1 ± 0.4 kcal/mol; reaction energy +19.5 ± 0.4 kcal/mol  (loss of formaldehyde)
5. OCC(O)C[SiH3]; barrier 90.1 ± 0.4 kcal/mol; reaction energy -4.3 ± 0.4 kcal/mol
6. O=CC([SiH3])CO.[H][H]; barrier 90.8 ± 0.5 kcal/mol; reaction energy +21.5 ± 0.4 kcal/mol  (loss of hydrogen)
Reactions of C=C(C)C(F)NC
1. C=C(C)/C=N/C.F; barrier 40.0 ± 0.5 kcal/mol; reaction energy +8.5 ± 0.5 kcal/mol  (loss of hydrogen fluoride)
2. C[C@@H]1CN(C)[C@H]1F; barrier 82.8 ± 2.1 kcal/mol; reaction energy +7.5 ± 0.5 kcal/mol
3. C=C(C)C=N.CF; barrier 92.6 ± 0.5 kcal/mol; reaction energy +18.2 ± 0.5 kcal/mol  (loss of fluoromethane)
Reactions of CO/C(C)=C(/C)C(N)=O
1. CO/C(C)=C(/C)C(=N)O; barrier 44.5 ± 0.6 kcal/mol; reaction energy +13.0 ± 0.6 kcal/mol  ([1,3] hydrogen shift)
2. C[NH2+]/C([O-])=C(/C)C(C)=O; barrier 64.0 ± 0.6 kcal/mol; reaction energy +1.6 ± 0.6 kcal/mol  ([1,5] shift of a group)
3. C/C=C(\C)OC.N=C=O; barrier 69.2 ± 0.6 kcal/mol; reaction energy +16.3 ± 0.6 kcal/mol  (loss of isocyanic acid)
4. C=C=C(C)C(N)=O.CO; barrier 77.4 ± 0.6 kcal/mol; reaction energy +29.4 ± 0.6 kcal/mol  (loss of methanol)
Reactions of C=C=C(C)C(C)(C=C)CF
1. C=C/C(C)=C/F.CC#CC; barrier 57.3 ± 0.7 kcal/mol; reaction energy +15.0 ± 0.7 kcal/mol
2. C=C1C(=C)[C@@](C)(CF)[C@H]1C; barrier 59.2 ± 2.1 kcal/mol; reaction energy -12.2 ± 0.7 kcal/mol
3. C/C=C(/C)CF.C=C=C=C; barrier 64.8 ± 0.7 kcal/mol; reaction energy +32.1 ± 0.7 kcal/mol
4. C=C=C(C)CF.CC#CC; barrier 68.8 ± 0.7 kcal/mol; reaction energy +30.2 ± 0.7 kcal/mol
Reactions of CCC1(O)CCCC([SiH3])=N1
1. CCC(=O)CCCC(=N)[SiH3]; barrier 41.1 ± 0.7 kcal/mol; reaction energy +6.3 ± 0.7 kcal/mol
2. CCC1=NC([SiH3])=CCC1.O; barrier 53.8 ± 0.7 kcal/mol; reaction energy +10.4 ± 0.7 kcal/mol  (loss of water)
3. CC.OC1=NC([SiH3])=CCC1; barrier 65.0 ± 0.7 kcal/mol; reaction energy +8.6 ± 0.7 kcal/mol  (loss of ethane)
4. CCC/C([SiH3])=N\C(=O)CC; barrier 85.5 ± 0.8 kcal/mol; reaction energy +3.6 ± 0.7 kcal/mol
5. CC.O=C1CCCC([SiH3])=N1; barrier 90.4 ± 0.7 kcal/mol; reaction energy +11.0 ± 0.7 kcal/mol  (loss of ethane)
Reactions of NCC1C(N)=NN1S
1. NCC1C(N)=[NH+]N1[S-]; barrier 36.3 ± 0.6 kcal/mol; reaction energy +23.6 ± 0.6 kcal/mol  ([1,3] hydrogen shift)
2. C=N.NC1=CN(S)N1; barrier 55.4 ± 0.6 kcal/mol; reaction energy +40.9 ± 0.6 kcal/mol
3. N=C1NN(S)C1CN; barrier 65.7 ± 0.6 kcal/mol; reaction energy +3.7 ± 0.6 kcal/mol  ([1,3] hydrogen shift)
4. C=CN(S)N=C=N.N; barrier 75.2 ± 0.6 kcal/mol; reaction energy +20.7 ± 0.6 kcal/mol  (loss of ammonia)
Reactions of N#C[C@@]1(S)N=C[C@H]1Cl
1. N#C/C(S)=N\C=C\Cl; barrier 23.5 ± 0.6 kcal/mol; reaction energy -12.9 ± 0.6 kcal/mol  (ring opening)
2. N#CC(=S)C(Cl)C=N; barrier 38.0 ± 0.6 kcal/mol; reaction energy -11.1 ± 0.6 kcal/mol
3. N#C[C@@]12SN1C[C@H]2Cl; barrier 66.1 ± 2.1 kcal/mol; reaction energy +12.0 ± 0.6 kcal/mol
4. N=C1S[C@@]12N=C[C@H]2Cl; barrier 66.5 ± 0.6 kcal/mol; reaction energy +14.9 ± 0.6 kcal/mol
5. N#CC(=S)/N=C\CCl; barrier 69.3 ± 0.6 kcal/mol; reaction energy -11.4 ± 0.6 kcal/mol
Reactions of C/C=N\C(C)(O)CN(C)C
1. CC(=O)CN(C)C.CC=N; barrier 79.4 ± 0.7 kcal/mol; reaction energy +10.0 ± 0.7 kcal/mol
2. C=C(O)/N=C\C.CN(C)C; barrier 113.4 ± 0.7 kcal/mol; reaction energy +23.9 ± 0.7 kcal/mol
Reactions of C#C/C(=C\N)C(C)P
1. C=C=C(C=N)C(C)P; barrier 43.7 ± 0.6 kcal/mol; reaction energy +1.1 ± 0.6 kcal/mol  ([1,5] hydrogen shift)
2. C=C1PC(C)/C1=C/N; barrier 45.4 ± 2.1 kcal/mol; reaction energy -15.7 ± 0.6 kcal/mol
3. C[C@@H]1/C(=C/N)[C@H]2CP12; barrier 65.2 ± 2.1 kcal/mol; reaction energy -18.4 ± 0.6 kcal/mol
4. C=C=C=CN.C=CP; barrier 67.3 ± 0.6 kcal/mol; reaction energy +37.9 ± 0.6 kcal/mol
Reactions of C=CC1(C(N)=O)C=NOCC1
1. C=CC1(C(=N)O)C=NOCC1; barrier 48.8 ± 0.8 kcal/mol; reaction energy +13.6 ± 0.8 kcal/mol  ([1,3] hydrogen shift)
2. C/C=C1/C=NOCC1.N=C=O; barrier 55.7 ± 0.8 kcal/mol; reaction energy +8.8 ± 0.8 kcal/mol  (loss of isocyanic acid)
3. C=CC1=CNOCC1.N=C=O; barrier 56.4 ± 0.8 kcal/mol; reaction energy +19.0 ± 0.8 kcal/mol  (loss of isocyanic acid)
4. C=C.C=C/C(=C/N=O)C(N)=O; barrier 68.5 ± 0.8 kcal/mol; reaction energy +44.6 ± 0.8 kcal/mol  (retro-[4+2] cycloaddition)
5. C=CC1C=NOCC1.N=C=O; barrier 86.8 ± 0.8 kcal/mol; reaction energy +16.2 ± 0.8 kcal/mol  (loss of isocyanic acid)
6. C=CC1(C(N)=O)CCOC1=N; barrier 90.0 ± 0.8 kcal/mol; reaction energy -44.2 ± 0.8 kcal/mol
Reactions of C=C1ONC(C)B1N
1. CC=N.NB1CC1=O; barrier 47.7 ± 0.6 kcal/mol; reaction energy +20.3 ± 0.6 kcal/mol
2. C=CB(N)C(=C)ON; barrier 68.8 ± 0.6 kcal/mol; reaction energy +11.0 ± 0.6 kcal/mol
3. C=C(B=N)ONCC; barrier 79.8 ± 0.6 kcal/mol; reaction energy +29.5 ± 0.6 kcal/mol
4. C[C@@H]1B(N)[C@@]2(C)ON12; barrier 86.7 ± 0.6 kcal/mol; reaction energy +17.4 ± 0.6 kcal/mol